Computed reactant, transition state and product (gas phase, no zero-point energy; ±3 kJ/mol)

CCC(=C=CCC(O)O)NO → C=C/C=C(/CC)NO.O=CO (loss of formic acid)

Start (Å)
C -0.68 1.19 2.20
C 0.72 0.61 2.02
C 0.71 -0.68 1.24
C 0.68 -0.73 -0.07
C 0.68 -0.78 -1.38
C -0.57 -0.66 -2.21
C -0.69 0.73 -2.81
O -0.72 1.73 -1.83
O 0.41 0.90 -3.68
N 0.81 -1.88 2.00
O -0.28 -1.94 2.94
H -0.65 2.12 2.77
H -1.33 0.48 2.72
H -1.14 1.40 1.23
H 1.18 0.42 2.99
H 1.35 1.33 1.50
H 1.63 -0.86 -1.91
H -1.44 -0.85 -1.59
H -0.55 -1.38 -3.03
H -1.63 0.84 -3.35
H -0.01 1.54 -1.21
H 0.38 1.81 -3.99
H 0.67 -2.68 1.39
H 0.16 -2.09 3.77

Saddle point (Å), 147 kJ/mol above the start
C -0.90 1.34 2.39
C 0.48 0.96 1.85
C 0.42 -0.31 1.07
C 0.04 -0.32 -0.24
C 0.27 -1.19 -1.29
C -0.53 -1.00 -2.47
C -0.41 0.59 -2.91
O -0.76 1.41 -1.96
O 0.93 0.78 -3.37
N 0.70 -1.49 1.71
O 0.49 -1.51 3.10
H -0.84 2.26 2.96
H -1.29 0.55 3.04
H -1.60 1.48 1.57
H 1.19 0.86 2.67
H 0.84 1.75 1.19
H 1.19 -1.76 -1.33
H -1.60 -1.08 -2.28
H -0.24 -1.62 -3.32
H -1.08 0.62 -3.78
H -0.44 0.64 -0.73
H 1.20 1.59 -2.94
H 0.27 -2.31 1.30
H 1.37 -1.69 3.46

Product (Å), -87 kJ/mol from the start
C -1.05 1.12 2.41
C -0.38 1.26 1.05
C -0.26 -0.04 0.32
C -1.22 -0.51 -0.50
C -1.21 -1.78 -1.21
C -2.18 -2.17 -2.04
C 2.46 1.61 -1.79
O 1.59 2.27 -1.30
O 2.77 0.36 -1.46
N 0.99 -0.71 0.44
O 1.41 -0.75 1.81
H -1.10 2.08 2.92
H -0.50 0.43 3.05
H -2.07 0.74 2.30
H 0.61 1.70 1.15
H -0.95 1.95 0.43
H -0.38 -2.46 -1.05
H -3.03 -1.54 -2.25
H -2.14 -3.13 -2.53
H 3.12 1.97 -2.59
H -2.08 0.12 -0.66
H 2.14 0.05 -0.76
H 0.89 -1.68 0.19
H 2.27 -0.32 1.79

Bond lengths, start to saddle to product (Å; atoms in order): C6–C7 1.52, 1.66, 5.99; O8–H21 0.96, 1.48, 4.30; C4–H21 2.63, 1.18, 1.08


NC(S)C=C=C[SiH3] → [NH3+]C([S-])C=C=C[SiH3] ([1,3] hydrogen shift)

Start (Å)
N 0.50 0.10 1.94
C 0.00 -1.20 1.56
S 1.16 -2.49 2.12
C -0.21 -1.28 0.07
C 0.07 -0.32 -0.76
C 0.31 0.66 -1.60
Si -1.01 1.90 -2.03
H 0.63 0.15 2.94
H -0.16 0.82 1.68
H -0.93 -1.49 2.05
H 2.20 -2.03 1.41
H -0.61 -2.22 -0.31
H 1.30 0.73 -2.04
H -2.23 1.57 -1.27
H -1.30 1.86 -3.47
H -0.57 3.26 -1.69

Saddle point (Å), 128 kJ/mol above the start
N 0.93 -0.19 1.78
C 0.13 -1.41 1.43
S 1.39 -2.66 1.86
C -0.28 -1.42 -0.02
C -0.10 -0.41 -0.83
C 0.08 0.65 -1.59
Si -1.24 1.94 -1.76
H 0.58 0.29 2.60
H 1.02 0.47 1.00
H -0.75 -1.47 2.06
H 1.85 -1.05 2.01
H -0.71 -2.34 -0.38
H 1.02 0.74 -2.13
H -2.36 1.59 -0.88
H -1.70 2.03 -3.16
H -0.70 3.26 -1.37

Product (Å), 85 kJ/mol from the start
N 0.79 -0.19 1.80
C 0.01 -1.47 1.47
S 1.03 -2.80 2.03
C -0.26 -1.46 -0.02
C -0.00 -0.44 -0.80
C 0.25 0.62 -1.53
Si -1.07 1.90 -1.85
H 0.94 -0.20 2.81
H 0.37 0.68 1.48
H -0.92 -1.37 2.02
H 1.71 -0.33 1.37
H -0.66 -2.38 -0.41
H 1.23 0.72 -1.98
H -2.25 1.56 -1.04
H -1.42 1.94 -3.28
H -0.57 3.24 -1.46

Bond lengths, start to saddle to product (Å; atoms in order): S3–H11 1.34, 1.68, 2.65; N1–H11 2.78, 1.28, 1.02